[1,3] shift of a group: 10 computed examples (gas phase, electronic energies; closed-shell steps only)

barrier in kJ/mol
C=NC1(N=O)CN1 → C=NC1=NOCN1: 132 ± 2
NC(N)(C=O)C1=COCN1O → NC(N)(C=O)C1=NCOC1O: 137 ± 3
CC1=C(F)[C@]2(S)C[C@H]1C2 → C[C@@]12C[C@@H]1CC(S)=C2F: 139 ± 9
CNC(C)(O)N=C=N → CN/C(C)=N/C(=N)O: 148 ± 2
S=CC1CCNC1 → C1=CSCNCC1: 166 ± 2
CC1(F)N=C1N → CC1=NC1(N)F: 173 ± 2
C=C[C@@]1(C)O[C@H]1C → CC1=CCOC1C: 203 ± 8
O=CC(P)C=O → O=CO/C=C\P: 204 ± 2
NC1=CCCOCO1 → NC(=O)C1CCOC1: 269 ± 9
CC(C)NC=O → CC(C)OC=N: 293 ± 2